Loss of hydrogen sulfide, calculated reaction energy (gas phase, electronic energies; products apart; closed-shell steps only; ±0.5 kcal/mol)

(reaction energy; kcal/mol)
C=C(CNOC)CC(N)S | C=C(CC=N)CNOC.S | 16.5
C=C=C(F)NS | C#CC(=N)F.S | -2.0
CC(F)(S)OCC=O | C=C(F)OCC=O.S | 26.3
C=CS[C@H](C(=C)CC)[C@H](C)S | C=CS/C(=C\C)C(=C)CC.S | 16.7
CCC(CC)CS | C=C(CC)CC.S | 18.6
SSCC1CO1 | S.S=CC1CO1 | 24.1